Computed reactions, easiest found (gas phase, electronic energies; relative to separate molecules; from a machine-learned potential)

Start: C=C1C=C2SC12.CC(O)(F)P

| product | reaction energy (eV) | barrier (eV) | kind |
|---|---|---|---|
| C=C1C=C2C1S[PH2]2C(C)(O)F | -2.14 ± 0.03 | 0.95 ± 0.09 |  |